Calculated start, saddle point and product (electronic energies, gas phase; machine-learned potential, ±0.02 eV)

CCCC(N)(O)O → CCCC(=O)O.N (loss of ammonia)

Start (Å)
C 1.44 -2.09 0.44
C 1.15 -0.62 0.15
C -0.35 -0.36 0.04
C -0.71 1.09 -0.27
N -2.13 1.34 -0.39
O -0.09 1.41 -1.48
O -0.30 1.96 0.75
H 1.03 -2.73 -0.35
H 0.98 -2.40 1.38
H 2.51 -2.28 0.51
H 1.63 -0.33 -0.78
H 1.58 -0.02 0.95
H -0.84 -0.62 0.98
H -0.77 -0.98 -0.74
H -2.58 0.57 -0.86
H -2.53 1.45 0.53
H -0.50 2.23 -1.78
H 0.66 1.95 0.77

Saddle point (Å), 1.56 eV above the start
C 1.36 -2.26 0.46
C 1.18 -0.77 0.22
C -0.28 -0.38 0.07
C -0.43 1.09 -0.23
N -1.91 1.45 -0.63
O 0.13 1.57 -1.35
O -0.14 1.85 0.92
H 0.95 -2.83 -0.38
H 0.84 -2.58 1.36
H 2.41 -2.52 0.56
H 1.71 -0.46 -0.68
H 1.61 -0.20 1.05
H -0.84 -0.63 0.98
H -0.72 -0.94 -0.76
H -2.49 0.65 -0.88
H -2.38 2.05 0.04
H -1.19 1.89 -1.49
H 0.37 2.59 0.57

Product (Å), -0.30 eV from the start
C 1.30 -2.38 0.57
C 1.48 -0.88 0.36
C 0.16 -0.20 0.03
C 0.33 1.27 -0.20
N -2.87 1.21 -0.76
O 0.16 1.85 -1.25
O 0.72 1.92 0.91
H 0.90 -2.85 -0.33
H 0.61 -2.57 1.39
H 2.25 -2.86 0.81
H 2.19 -0.70 -0.45
H 1.91 -0.43 1.25
H -0.55 -0.33 0.85
H -0.28 -0.62 -0.87
H -3.63 0.79 -1.28
H -3.21 2.10 -0.43
H -2.14 1.41 -1.43
H 0.82 2.84 0.67

Changing bonds at start, saddle and product (Å; atoms numbered as listed): C4–N5 1.44, 1.57, 3.24; O6–H17 0.96, 1.36, 2.35; N5–H17 2.31, 1.20, 1.01